Easiest reactions found, calculated (gas phase, electronic energies; from a machine-learned potential, ±0.5 kcal/mol)

Reactant: CC(=O)C/C(C)=[O+]/C(C)=O
Product: C=C(CC(C)=O)OC(C)=[OH+]
Barrier: 25 kcal/mol
Reaction energy: 1 kcal/mol

Reactant: CC(=O)C/C(C)=[O+]/C(C)=O
Product: C/[O+]=C(/C)O[C]CC(C)=O
Barrier: 101 kcal/mol
Reaction energy: 70 kcal/mol